[3,3] sigmatropic shift: 10 computed examples (gas phase, electronic energies; closed-shell steps only)

barrier, reaction energy in kcal/mol
O=C[C@H]1CC=C[C@@H]1C(=O)Cl → C=C[C@H]1OC=C[C@H]1C(=O)Cl: 64.9 ± 0.7, 19.1 ± 0.7
N#CCCc1cccs1 → C=C=NC1C=CSC1=C: 63.1 ± 0.6, 50.8 ± 0.6
CC1=CC2CC(=CO2)O1 → C[C@]12C=CC[C@@]1(C=O)O2: 16.9 ± 0.4, -40.6 ± 0.4
C=C1OCOC1OC=O → O=COCC1=COCO1: 45.8 ± 0.4, 7.9 ± 0.4
C=NC1CC=CS1 → S=CC1CC=NC1: 36.9 ± 0.5, -3.6 ± 0.5
C=C(O)C(C)C(=O)C=O → C/C=C(/O)COC=C=O: 58.6 ± 0.4, 32.1 ± 0.4
C=CCC(=O)C(=C)F → C=CCCC(F)=C=O: 51.2 ± 0.6, 18.8 ± 0.6
C=COC(=C)N=C → C=C=NCCC=O: 37.2 ± 0.5, -10.6 ± 0.5
C=C1OC=CSC1C → C/C=C1\CC(C=S)O1: 60.2 ± 0.6, 21.5 ± 0.6
COC(=O)CCc1cccs1 → C=C(OC)OC1C=CSC1=C: 72.3 ± 0.8, 56.5 ± 0.8